Computed barriers and reaction energies (gas phase, electronic energies; relative to the pair in contact; products in contact; machine-learned potential)

CC(=O)/C=C/C#C[CH3:1].N#C[CH2-:2]>>C/C([O-])=C\C=C=C=[CH2:1].N#C[CH3:2]
broken C1-H3; formed H3-C2
energy change -79 ± 3 kJ/mol, activation energy 28 ± 3 kJ/mol

CC#C/[CH:1]=C/C(C)=O.N#C[CH2-:2]>>C[C-]=C=[C:1]=CC(C)=O.N#C[CH3:2]
broken C1-H3; formed H3-C2
energy change -4 ± 3 kJ/mol, activation energy 32 ± 3 kJ/mol

CC#[C:1]/C=C/C(C)=O.N#C[CH2-:2]>>C/[C-]=[C:1](/C=C/C(C)=O)[CH2:2]C#N
formed C1-C2
energy change -51 ± 3 kJ/mol, activation energy 39 ± 3 kJ/mol

CC(=O)/C=C/C#[C:1]C.N#C[CH2-:2]>>C/C([O-])=C\C=C=[C:1](C)[CH2:2]C#N
formed C1-C2
energy change -134 ± 3 kJ/mol, activation energy 41 ± 3 kJ/mol

CC(=O)/C=[CH:1]/C#[C:2]C.[CH2-][C:3]#[N:4]>>C=[C:3]([C:2](C)=C=[C:1]=CC(C)=O)[NH-:4]
broken C1-H5; formed C2-C3, H5-N4
energy change 6 ± 9 kJ/mol, activation energy 152 ± 3 kJ/mol